[3,3] sigmatropic shift: 12 computed examples (gas phase, no zero-point energy; closed-shell steps only; machine-learned potential)

barrier, reaction energy in kJ/mol
- C=CCCS(C)(=O)=O → C=CCOS(=C)(C)=O: 330 ± 3, 232 ± 2
- CC1(N=C=O)CC=CC1 → C=CC1CC(C)=NC1=O: 246 ± 3, 31 ± 3
- C=C(O)OC(C)C(=N)C=O → C/C=C(/C=O)NCC(=O)O: 128 ± 3, -116 ± 3
- C=CNC(=C=O)C=O → N=CCOC=C=C=O: 267 ± 2, 69 ± 2
- N#CC1CCC2=C(C1)N(S)C2 → C=C1N(S)CC12CCC=C=N2: 303 ± 9, 209 ± 3
- C#CCCS(C)(=O)=O → C=C=COS(=C)(C)=O: 338 ± 2, 243 ± 2
- CC=C=C(C)OC#CN → CC#CC(C)C(N)=C=O: 69 ± 3, -160 ± 3
- CC1(C)CC(=S)CC(=S)C1=S → C=C1CC(C)(C)C(=C=S)SS1: 148 ± 3, 18 ± 3
- CS(=O)(=O)COc1ccccc1 → C=S(C)(=O)OC1C=CC=CC1=O: 379 ± 9, 251 ± 4
- CC=C=CC(CC)C(N)=S → C#CC(C)S/C(N)=C/CC: 176 ± 3, 87 ± 3
- N=CCC1C=CCO1 → C=CNC1C=COC1: 179 ± 2, 16 ± 2
- C=CCC(NC)/C(C)=C/C → C=CCC(C)/C(C)=C/NC: 187 ± 3, -8 ± 3